Calculated reactions, lowest barriers found (gas phase, no zero-point energy; products apart, ions in contact; closed-shell steps only; machine-learned potential)

**C=C(Br)/C(Br)=C(\C)C(C)O**
* C=C(/C(Br)=C(\C)Br)C(C)O, Ea = 41.2 ± 0.7 kcal/mol, reaction energy -0.2 ± 0.7 kcal/mol
* Br.C=C=C(Br)C(=C)C(C)O, Ea = 51.1 ± 0.7 kcal/mol, reaction energy 31.5 ± 0.7 kcal/mol
* C=C(Br)[C@H](Br)[C@]1(C)O[C@@H]1C, Ea = 70.7 ± 0.7 kcal/mol, reaction energy 8.0 ± 0.7 kcal/mol
* C=C/C(C)=C(\Br)C(=C)Br.O, Ea = 73.0 ± 0.7 kcal/mol, reaction energy 11.2 ± 0.7 kcal/mol
* C=C(Br)[C@H](Br)[C@]1(C)C[C@@H]1O, Ea = 87.4 ± 2.2 kcal/mol, reaction energy 8.0 ± 0.7 kcal/mol
* C/C(O)=C(C)/C(Br)=C(/C)Br, Ea = 87.8 ± 0.7 kcal/mol, reaction energy -9.6 ± 0.7 kcal/mol
* C/C(Br)=C(\Br)[C@]1(C)C[C@@H]1O, Ea = 94.5 ± 0.7 kcal/mol, reaction energy 5.3 ± 0.7 kcal/mol

**CC/C(CC(C)=N)=N\C**
* C=C(CC)NC.CC#N, Ea = 34.4 ± 0.6 kcal/mol, reaction energy 8.0 ± 0.6 kcal/mol
* C=C(N)C/C(CC)=N/C, Ea = 67.6 ± 0.6 kcal/mol, reaction energy 2.8 ± 0.6 kcal/mol

**CCOC(O)(CC=N)CCO**
* C=CN.CCOC(=O)CCO, Ea = 42.0 ± 0.8 kcal/mol, reaction energy -1.3 ± 0.8 kcal/mol
* CCO.N=CCC(=O)CCO, Ea = 45.0 ± 0.8 kcal/mol, reaction energy 10.7 ± 0.8 kcal/mol
* C=CC(O)(CC=N)OCC.O, Ea = 77.4 ± 0.8 kcal/mol, reaction energy 11.8 ± 0.8 kcal/mol
* CCO.CCOC(=O)CC=N, Ea = 89.2 ± 0.8 kcal/mol, reaction energy -0.2 ± 0.8 kcal/mol
* CCOC(C)(O)CCO.[C-]#[NH+], Ea = 91.3 ± 0.8 kcal/mol, reaction energy 22.8 ± 0.8 kcal/mol
* C=O.CCOC(C)(O)CC=N, Ea = 104.8 ± 0.8 kcal/mol, reaction energy 19.4 ± 0.8 kcal/mol

**CC(=O)NC[SH+]C(C)(C)C**
* C.CC(C)(C)[SH+]CN=C=O, Ea = 87.4 ± 0.7 kcal/mol, reaction energy 27.1 ± 0.7 kcal/mol